Calculated reactions, lowest barriers found (gas phase, electronic energies; relative to separate molecules; machine-learned potential, ±0.6 kcal/mol)

Start: O=C/C=C\C(=O)O.P
→ OC1(O)C=CC(P)O1: Ea = 38 kcal/mol, reaction energy -7 kcal/mol
→ O=CC(P)CC(=O)O: Ea = 41 kcal/mol, reaction energy -28 kcal/mol  (addition)